Easiest reactions found, calculated (gas phase, no zero-point energy; relative to separate molecules; products apart, ions in contact; closed-shell steps only)

reactant: CNC/C(C)=C/C(=O)CCl
product: C=C(/C=C(\O)CCl)CNC
barrier: 143 ± 3 kJ/mol
reaction energy: 4 ± 3 kJ/mol

reactant: CNC/C(C)=C/C(=O)CCl
product: C=C(C)CC(=O)CCl.C=N
barrier: 242 ± 3 kJ/mol
reaction energy: 72 ± 3 kJ/mol

reactant: CNC/C(C)=C/C(=O)CCl
product: CNC/C(C)=C/C(O)=C\Cl
barrier: 272 ± 3 kJ/mol
reaction energy: 48 ± 3 kJ/mol

reactant: CNC/C(C)=C/C(=O)CCl
product: CNCC(C)=C=C(O)CCl
barrier: 305 ± 3 kJ/mol
reaction energy: 102 ± 3 kJ/mol

reactant: CNC/C(C)=C/C(=O)CCl
product: C=C(C=C=O)CNC.CCl
barrier: 326 ± 3 kJ/mol
reaction energy: 101 ± 3 kJ/mol

reactant: CC[C@]1(SC[C@H](Cl)CO)CO1
product: CC[C@H](C=O)SC[C@H](Cl)CO
barrier: 208 ± 3 kJ/mol
reaction energy: -85 ± 3 kJ/mol

reactant: CC[C@]1(SC[C@H](Cl)CO)CO1
product: C/C=C(\CO)SCC(Cl)CO
barrier: 216 ± 3 kJ/mol
reaction energy: -41 ± 3 kJ/mol

reactant: CC[C@]1(SC[C@H](Cl)CO)CO1
product: CCC(=O)CSCC(Cl)CO
barrier: 266 ± 9 kJ/mol
reaction energy: -108 ± 3 kJ/mol

reactant: CC[C@]1(SC[C@H](Cl)CO)CO1
product: C/C=C(/CO)SCC(Cl)CO
barrier: 267 ± 3 kJ/mol
reaction energy: -53 ± 3 kJ/mol

reactant: CC[C@]1(SC[C@H](Cl)CO)CO1
product: C=C(Cl)CO.CCC1(S)CO1
barrier: 339 ± 3 kJ/mol
reaction energy: 102 ± 3 kJ/mol

reactant: CC[C@]1(SC[C@H](Cl)CO)CO1
product: C=O.CCC1(SCCCl)CO1
barrier: 417 ± 3 kJ/mol
reaction energy: 91 ± 3 kJ/mol

reactant: CO[C@](C)(S)[C@](F)(S)C(C)=O
product: CC(=O)C(F)(S)C(C)=S.CO
barrier: 172 ± 3 kJ/mol
reaction energy: 68 ± 3 kJ/mol

reactant: CO[C@](C)(S)[C@](F)(S)C(C)=O
product: COC(C)(S)C(=S)C(C)=O.F
barrier: 205 ± 3 kJ/mol
reaction energy: 49 ± 3 kJ/mol

reactant: CC1ON=C1Br.[SiH3]C12C=C1C2
product: CC(C#N)/[O+]=C1/C=C([SiH3])C1.[Br-]
barrier: 122 ± 9 kJ/mol
reaction energy: -302 ± 4 kJ/mol

reactant: CCC1(C)CCC(C)=C1CF
product: C=C1CCC(C)(CC)C1=C.F
barrier: 244 ± 4 kJ/mol
reaction energy: 56 ± 3 kJ/mol

reactant: CCC1(C)CCC(C)=C1CF
product: C.CCC1=C(CF)C(C)=CC1
barrier: 333 ± 3 kJ/mol
reaction energy: 66 ± 3 kJ/mol

reactant: C=C(CCC)C(C)(O)CC
product: C=C.C=C(C)C(C)(O)CC
barrier: 250 ± 2 kJ/mol
reaction energy: 103 ± 2 kJ/mol

reactant: C=C(CCC)C(C)(O)CC
product: CCC[C@]1(C)O[C@]1(C)CC
barrier: 272 ± 2 kJ/mol
reaction energy: 21 ± 2 kJ/mol

reactant: C=C(CCC)C(C)(O)CC
product: C=C(CCC)C(C)=O.CC
barrier: 357 ± 2 kJ/mol
reaction energy: 22 ± 2 kJ/mol

reactant: C=C(CCC)C(C)(O)CC
product: C.C=C(CCC)C(=O)CC
barrier: 370 ± 2 kJ/mol
reaction energy: 14 ± 2 kJ/mol